Partners for CSC(=O)COC(F)(F)F: lowest computed barriers found (electronic energies, gas phase; reactants and products apart; ±4 kJ/mol)

| partner | products | barrier (kJ/mol) | reaction energy (kJ/mol) |
|---|---|---|---|
| formic acid | CSC(O)(COC(F)(F)F)OC=O | 71 | +11 |
| hydroxyborane | CSC(COC(F)(F)F)OBO | 76 | -186 |
| hydrogen chloride | CSC(O)(Cl)COC(F)(F)F | 106 | +14 |
| dimethylamine | CSC(O)(COC(F)(F)F)N(C)C | 124 | -20 |
| methanethiol | CSC(O)(COC(F)(F)F)SC | 166 | -19 |
| water | CSC(O)(O)COC(F)(F)F | 174 | -2 |
| hydrogen sulfide | CS.O=C(S)COC(F)(F)F | 174 | +22 |
| imidazole | CSC(O)(COC(F)(F)F)n1ccnc1 | 220 | -10 |
| phosphine | CSC(O)(P)COC(F)(F)F | 220 | -15 |